Isomers by computed energy, kcal/mol (gas phase, electronic energies; best shapes found; ±0.5 kcal/mol)

| isomer | energy |
|---|---|
| C/N=[N+](\[S-])Cl | 0.0 |
| CN=S=NCl | 0.6 |
| CN1N=S1Cl | 13.1 |
| CN1SN1Cl | 15.5 |

| isomer | energy |
|---|---|
| NC1CCS/C1=C\O | 0.0 |
| C=CC(N)C(=S)CO | 21.1 |
| NC1CC[SH+]/C1=C\[O-] | 38.7 |
| N[C@@H]1CCS[C@H]1[C]O | 41.6 |

| isomer | energy |
|---|---|
| C[C@@H]1[C@@H](S)C[C@@H](N)[Si@@H]1O | 0.0 |
| C[C@H](C=S)[Si@@H](O)[C@@H](C)N | 9.1 |
| CC[Si@@H](O)[C@H](N)CC=S | 13.0 |

| isomer | energy |
|---|---|
| CC/C=N/C(C)CC | 0.0 |
| C=C(C)NC(C)CC | 1.7 |
| C=CCNC(C)CC | 12.1 |
| CCC(C)NC1CC1 | 16.4 |

| isomer | energy |
|---|---|
| C=C(C)P(C)F | 0.0 |
| CC1(C)CP1F | 1.9 |
| CC(C)/C=P\F | 2.8 |
| CC(C)=CPF | 5.7 |
| C=C(C)CPF | 7.5 |

| isomer | energy |
|---|---|
| C=C(Br)/N=C(/F)Cl | 0.0 |
| C=C(Br)/N=C(\F)Cl | 1.8 |
| F[C@@]1(Cl)N=C[C@@H]1Br | 7.6 |
| FC1(Br)CN=C1Cl | 8.0 |
| C=N/C(Br)=C(\F)Cl | 14.6 |
| FC1(Cl)N=C1CBr | 18.2 |
| F[C@H](Cl)[C@]1(Br)C=N1 | 23.1 |
| FC(Cl)(Br)C1=NC1 | 29.7 |
| F[C@@]1(Cl)N2C[C@@]21Br | 31.7 |

| isomer | energy |
|---|---|
| CC(C)=C1OCCC1=N | 0.0 |
| CCOC(C#N)=C(C)C | 1.6 |
| C=C(C)C1=C(N)CCO1 | 5.5 |

| isomer | energy |
|---|---|
| Cc1nnnn1CF | 0.0 |
| C=C1NN=NN1CF | 24.6 |
| C=C(/N=C/F)NN=N | 29.9 |
| C=C(/N=C\F)NN=N | 31.2 |

| isomer | energy |
|---|---|
| CC1(C)C[Br+]1 | 0.0 |
| CC[C+](C)Br | 5.3 |
| CC1C[Br+]C1 | 12.9 |

| isomer | energy |
|---|---|
| CCOC(=O)CCS | 0.0 |
| CCOC1(O)CCS1 | 23.8 |
| CCO/C(O)=C/CS | 25.3 |